Calculated start, saddle point and product (electronic energies, gas phase; from a machine-learned potential, ±3 kJ/mol)

C=CC[C@H]1C[C@@H](F)C1=O → C=CCOC1=CCC1F ([3,3] sigmatropic shift)

Start (Å)
C -2.000 0.932 2.015
C -1.072 1.397 1.182
C 0.245 0.730 0.932
C 0.405 0.282 -0.512
C 1.726 -0.414 -0.946
C 0.913 -1.412 -1.791
F 1.292 -2.723 -1.784
C -0.300 -1.014 -0.940
O -1.274 -1.598 -0.570
H -1.847 0.016 2.569
H -2.937 1.450 2.158
H -1.261 2.313 0.632
H 1.058 1.424 1.162
H 0.356 -0.129 1.594
H 0.150 1.089 -1.202
H 2.465 0.183 -1.468
H 2.180 -0.932 -0.102
H 0.797 -1.078 -2.824

Saddle point (Å), 202 kJ/mol above the start
C -1.797 -0.142 1.207
C -1.036 1.003 1.441
C 0.332 0.926 1.298
C 0.536 0.782 -0.971
C 1.702 -0.170 -1.207
C 0.666 -1.320 -1.131
F 0.820 -2.146 -0.025
C -0.404 -0.243 -0.973
O -1.638 -0.304 -0.702
H -1.358 -1.111 1.393
H -2.875 -0.098 1.234
H -1.523 1.969 1.424
H 0.955 1.806 1.378
H 0.830 -0.026 1.426
H 0.446 1.848 -1.114
H 2.218 -0.075 -2.161
H 2.434 -0.222 -0.403
H 0.588 -1.960 -2.008

Product (Å), 92 kJ/mol from the start
C -1.599 -0.216 0.715
C -1.089 0.641 1.826
C -0.128 0.255 2.661
C 0.597 1.010 -1.894
C 1.733 0.002 -1.924
C 0.820 -0.885 -1.043
F 1.364 -1.261 0.176
C -0.139 0.277 -1.047
O -1.384 0.411 -0.561
H -1.123 -1.198 0.735
H -2.677 -0.345 0.777
H -1.540 1.622 1.919
H 0.215 0.899 3.458
H 0.344 -0.712 2.558
H 0.422 1.931 -2.428
H 1.986 -0.424 -2.895
H 2.638 0.302 -1.402
H 0.455 -1.791 -1.526

Bond lengths, start to saddle to product (Å; atoms in order): C3–C4 1.52, 2.28, 4.67; C1–O9 3.69, 1.92, 1.44